Calculated relative energies of isomers, kJ/mol (electronic energies, gas phase; best shapes found; ±2 kJ/mol)

| isomer | energy |
|---|---|
| F[CH+]CCC(F)(F)F | 0 |
| FC[CH+]CC(F)(F)F | 58 |
| FC(F)(F)CC1C[F+]1 | 94 |

---

| isomer | energy |
|---|---|
| C=C(C)NC(S)(CO)NC | 0 |
| CNC([S-])(CO)[NH+]=C(C)C | 34 |
| C=C(C)[NH2+]C([S-])(CO)NC | 61 |

---

| isomer | energy |
|---|---|
| C=C=C=C(C)/C=C/ONC | 0 |
| CNOC1C=C(C)C#CC1 | 79 |
| C=C=C1C/C1=C\CONC | 111 |

---

| isomer | energy |
|---|---|
| C=C(C)/C=N/CBr | 0 |
| CC(C)=C/N=C/Br | 8 |
| C=NC(Br)=C(C)C | 13 |
| CC(C)=C=NCBr | 50 |